[R]C=CCCl with acetic acid (addition): computed barriers for 9 substituents R (electronic energies, gas phase; relative to separate molecules; lowest routes found; from a machine-learned potential, ±3 kJ/mol)

R = fluoromethyl: CC(=O)O.FC/C=C/CCl → CC(=O)OC(CCl)CCF

R,barrier / kJ/mol,reaction energy / kJ/mol
trimethylsilyl,124,-69
formyl,128,-57
silyl,135,-69
dihydroxyboryl,136,-55
H,141,-78
fluoromethyl,142,-65
4-pyridyl,142,-63
2-furyl,155,-53
trifluoromethoxy,160,-70